[R]CS with 1,3-butadiene (addition): computed barriers for 6 substituents R (gas phase, electronic energies; relative to separate molecules; lowest routes found; machine-learned potential)

R = methylsulfonyl: C=CC=C.CS(=O)(=O)CS → C=CC(C)SCS(C)(=O)=O

barrier, reaction energy (kcal/mol)
- bromo  39.4 ± 2.1  -24.6 ± 0.5
- methylsulfonyl  39.8 ± 2.1  -21.4 ± 0.7
- H  41.0 ± 2.0  -22.0 ± 0.4
- cyclopropyl  41.6 ± 2.1  -21.1 ± 0.6
- acetoxy  43.1 ± 2.1  -20.6 ± 0.7
- dimethylamino  46.0 ± 2.1  -18.3 ± 0.6